Easiest reactions found, calculated (gas phase, electronic energies; reactants and products apart; closed-shell steps only)

reactant: C=CN(C)C(OC)OC#N
product: C#N.C=CN(C)C(=O)OC
barrier: 2.84 ± 0.03 eV
reaction energy: -1.03 ± 0.03 eV

reactant: C=CN(C)C(OC)OC#N
product: CC/C=N/C.N#COC=O
barrier: 3.38 ± 0.03 eV
reaction energy: -0.09 ± 0.03 eV

reactant: C=C1CNN/C1=C/O
product: CC1=C(C=O)NNC1
barrier: 1.01 ± 0.03 eV
reaction energy: -0.50 ± 0.02 eV

reactant: C=C1CNN/C1=C/O
product: C=C=C(CO)NN=C
barrier: 4.03 ± 0.09 eV
reaction energy: +1.01 ± 0.03 eV

reactant: C=C1CNN/C1=C/O
product: C=C=C(C=O)NNC
barrier: 4.22 ± 0.03 eV
reaction energy: +1.02 ± 0.02 eV

reactant: C[C@@H](NO)O[C@H](F)CO
product: C/C=N\O.OCC(O)F
barrier: 2.16 ± 0.03 eV
reaction energy: +0.15 ± 0.03 eV

reactant: C[C@@H](NO)O[C@H](F)CO
product: CC(=N)OC(F)CO.O
barrier: 2.78 ± 0.03 eV
reaction energy: -1.44 ± 0.03 eV

reactant: COCOC(=[NH2+])Cc1ccc(Cl)cc1
product: COCOC(=N)CC1=CCC(Cl)=C[CH+]1
barrier: 2.56 ± 0.04 eV
reaction energy: +1.97 ± 0.04 eV

reactant: C#CC(O)CS.C[SiH2]CBr
product: C[Si@@H](/C=C/[C@@H](O)CS)CBr
barrier: 2.09 ± 0.03 eV
reaction energy: -2.05 ± 0.03 eV

reactant: C#CC(O)CS.C[SiH2]CBr
product: C=C([C@@H](O)CS)[Si@H](C)CBr
barrier: 2.21 ± 0.03 eV
reaction energy: -2.03 ± 0.03 eV

reactant: C#CC(O)CS.C[SiH2]CBr
product: C[SiH2]/C(=C/CBr)C(O)CS
barrier: 2.90 ± 0.03 eV
reaction energy: -1.60 ± 0.03 eV

reactant: C#CC(O)CS.C[SiH2]CBr
product: C[SiH2]C/C=C(\Br)C(O)CS
barrier: 3.06 ± 0.09 eV
reaction energy: -1.84 ± 0.03 eV

reactant: CCC[C@@](C)(ONC)[C@H](C)S
product: C=N.CCC[C@@](C)(O)[C@H](C)S
barrier: 2.53 ± 0.03 eV
reaction energy: -0.80 ± 0.03 eV

reactant: CCC[C@@](C)(ONC)[C@H](C)S
product: CC=S.CCCC(C)ONC
barrier: 3.39 ± 0.03 eV
reaction energy: +1.01 ± 0.03 eV

reactant: CCC[C@@](C)(ONC)[C@H](C)S
product: CC/C=C(\C)ONC.CCS
barrier: 4.75 ± 0.03 eV
reaction energy: +1.00 ± 0.03 eV

reactant: CCC1(C(=O)Cl)CC1
product: C=CC(CC)C(=O)Cl
barrier: 2.81 ± 0.03 eV
reaction energy: -0.05 ± 0.02 eV

reactant: CCNC(=S)/N=C(\C)Br
product: C=C(Br)/N=C(\S)NCC
barrier: 1.25 ± 0.03 eV
reaction energy: +0.59 ± 0.03 eV

reactant: C=C(CC=O)C(C)(F)CC
product: C=C(CC)C(=C)CC=O.F
barrier: 2.55 ± 0.03 eV
reaction energy: +0.62 ± 0.03 eV

reactant: C=C(CC=O)C(C)(F)CC
product: C/C(F)=C(/C)CC=O.C=C
barrier: 2.62 ± 0.03 eV
reaction energy: +1.16 ± 0.03 eV

reactant: C=C(CC=O)C(C)(F)CC
product: C/C(F)=C(\C)CC=O.C=C
barrier: 2.65 ± 0.03 eV
reaction energy: +1.14 ± 0.03 eV

reactant: C=C(CC=O)C(C)(F)CC
product: CC[C@@](C)(F)[C@H]1C=COC1
barrier: 2.81 ± 0.03 eV
reaction energy: -0.08 ± 0.03 eV

reactant: C=C(CC=O)C(C)(F)CC
product: C=C(/C=C/O)C(C)(F)CC
barrier: 2.92 ± 0.03 eV
reaction energy: +0.27 ± 0.03 eV

reactant: C=C(CC=O)C(C)(F)CC
product: CCC(C)(F)/C(C)=C/C=O
barrier: 2.96 ± 0.03 eV
reaction energy: -0.16 ± 0.03 eV

reactant: C[C@@]12S[C@@H]1OC2=C=C=O
product: CC(=C=C=C=O)SC=O
barrier: 1.74 ± 0.03 eV
reaction energy: -0.53 ± 0.03 eV

reactant: C[C@@]12S[C@@H]1OC2=C=C=O
product: CC1OC(=C=C=O)C1=S
barrier: 2.56 ± 0.03 eV
reaction energy: -0.42 ± 0.03 eV

reactant: C[C@@]12S[C@@H]1OC2=C=C=O
product: C=C1SC1OC#CC=O
barrier: 2.84 ± 0.03 eV
reaction energy: +1.08 ± 0.03 eV

reactant: C[C@H](Cl)/C=C(\Cl)[C@@H](C)N
product: C=C/C=C(\Cl)C(C)N.Cl
barrier: 2.34 ± 0.03 eV
reaction energy: +0.68 ± 0.03 eV

reactant: C[C@H](Cl)/C=C(\Cl)[C@@H](C)N
product: CC(N)=C=CC(C)Cl.Cl
barrier: 3.10 ± 0.03 eV
reaction energy: +1.17 ± 0.03 eV

reactant: C[C@H](Cl)/C=C(\Cl)[C@@H](C)N
product: C/C=C(Cl)\C=C(/C)Cl.N
barrier: 3.28 ± 0.03 eV
reaction energy: +0.63 ± 0.03 eV

reactant: C[C@H](Cl)/C=C(\Cl)[C@@H](C)N
product: C[C@H](Cl)C[C@@]1(Cl)N[C@@H]1C
barrier: 3.43 ± 0.03 eV
reaction energy: +0.50 ± 0.03 eV

reactant: COC(C)CC(C)(C)O
product: C/C=C/C(C)(C)O.CO
barrier: 3.08 ± 0.02 eV
reaction energy: +0.86 ± 0.02 eV

reactant: COC(C)CC(C)(C)O
product: COC(C)C=C(C)C.O
barrier: 3.15 ± 0.02 eV
reaction energy: +0.72 ± 0.02 eV

reactant: COC(C)CC(C)(C)O
product: C=CCC(C)(C)O.CO
barrier: 3.20 ± 0.02 eV
reaction energy: +0.88 ± 0.02 eV

reactant: COC(C)CC(C)(C)O
product: CC(C)=O.COC(C)C
barrier: 3.93 ± 0.02 eV
reaction energy: +0.52 ± 0.02 eV

reactant: COC(C)CC(C)(C)O
product: C.COC(C)CC(C)=O
barrier: 3.95 ± 0.02 eV
reaction energy: +0.41 ± 0.02 eV

reactant: COC(C)CC(C)(C)O
product: COCCCC(C)(C)O
barrier: 5.85 ± 0.02 eV
reaction energy: +0.21 ± 0.02 eV